Loss of nitrogen: 4 computed examples (gas phase, electronic energies; relative to separate molecules; products apart, ions in contact; from a machine-learned potential, ±0.7 kcal/mol)

(barrier, reaction energy; kcal/mol)
N=NC1C/C1=C(\[SiH3])P | N#N.[SiH3]C(P)C1=CC1 | 23.5 | -36.7
CS(=O)CC([O-])(F)N=[N+]=[N-] | CS(=O)C/N=C(/[O-])F.N#N | 46.9 | -59.3
CC#CN(CN=N)SSCO | CC#CN(C)SSCO.N#N | 43.1 | -54.1
[CH2-][S+](C)C.[N-]=[N+]=NCF | C=NCF.CSC.N#N | 23.3 | -99.2